[R]C1=CC(=O)OC1=O with phosphaethene ([4+2] cycloaddition): calculated barriers for 14 substituents R (gas phase, no zero-point energy; relative to separate molecules; lowest routes found; ±3 kJ/mol)

R = aminomethyl: C=P.NCC1=CC(=O)OC1=O → NCC12C=C(OPC1)OC2=O

barrier, reaction energy (kJ/mol)
R = vinyl, 171, +112
R = ethyl, 168, +86
R = dimethylphosphino, 168, +91
R = methyl, 165, +88
R = cyclopropyl, 166, +89
R = hydroxy, 162, +96
R = tert-butyl, 166, +91
R = trimethylsilyl, 171, +95
R = mercapto, 179, +105
R = methoxymethyl, 175, +89
R = cyano, 158, +78
R = aminomethyl, 165, +81
R = 4-chlorophenyl, 161, +94
R = propynyl, 168, +98